Computed reactant, transition state and product (gas phase, electronic energies; from a machine-learned potential, ±0.02 eV)

COC(C)(O)C#CS → CC(=O)C#CS.CO (loss of methanol)

Start (Å)
C -1.822 0.860 -0.534
O -1.338 -0.011 0.479
C -0.125 -0.648 0.171
C 0.257 -1.428 1.414
O -0.270 -1.497 -0.948
C 0.933 0.316 -0.189
C 1.806 1.113 -0.438
S 3.044 2.238 -0.666
H -1.927 0.337 -1.483
H -1.153 1.711 -0.662
H -2.792 1.205 -0.195
H -0.553 -2.115 1.658
H 0.401 -0.749 2.251
H 1.171 -1.986 1.232
H -0.909 -2.170 -0.697
H 3.041 2.196 -2.004

Saddle point (Å), 1.85 eV above the start
C -1.740 0.910 -0.404
O -1.477 -0.341 0.226
C 0.122 -0.977 0.136
C 0.397 -1.410 1.550
O -0.268 -1.883 -0.735
C 0.983 0.093 -0.342
C 1.720 0.962 -0.753
S 2.763 2.199 -1.217
H -1.339 0.929 -1.418
H -1.284 1.705 0.181
H -2.817 1.047 -0.429
H -0.410 -2.060 1.877
H 0.494 -0.558 2.219
H 1.329 -1.972 1.548
H -1.369 -1.260 -0.510
H 2.661 1.993 -2.538

Product (Å), 0.16 eV from the start
C -2.064 1.222 -0.253
O -2.074 0.131 0.654
C 0.508 -1.314 -0.029
C 0.684 -1.681 1.414
O -0.324 -1.829 -0.753
C 1.368 -0.264 -0.530
C 2.064 0.637 -0.955
S 3.072 1.881 -1.456
H -1.204 1.180 -0.924
H -1.998 2.128 0.342
H -2.978 1.263 -0.848
H 0.147 -2.603 1.621
H 0.266 -0.874 2.017
H 1.739 -1.781 1.660
H -2.041 -0.676 0.137
H 2.604 1.954 -2.709

Changing bonds at start, saddle and product (Å; atoms numbered as listed): O2–C3 1.40, 1.72, 3.04; O5–H15 0.96, 1.28, 2.25; O2–H15 2.50, 1.18, 0.96


C=C(Br)C1=NSCC1 → BrC1=C2CCSN2C1 (ring closure (ring of 4))

Start (Å)
C -0.062 -2.640 0.317
C -0.439 -1.525 -0.304
Br -1.339 -1.616 -1.972
C -0.209 -0.168 0.213
N -0.153 0.012 1.482
S 0.164 1.624 1.886
C 0.600 2.105 0.183
C -0.084 1.049 -0.677
H -0.271 -3.616 -0.091
H 0.461 -2.555 1.259
H 1.682 2.071 0.075
H 0.248 3.114 -0.019
H -1.091 1.360 -0.970
H 0.472 0.836 -1.588

Saddle point (Å), 2.02 eV above the start
C 0.176 -2.092 0.544
C -0.339 -1.460 -0.631
Br -0.832 -2.276 -2.244
C -0.582 -0.196 -0.180
N -0.527 -0.361 1.191
S 0.343 0.984 1.843
C 0.642 1.765 0.218
C -0.478 1.205 -0.673
H -0.152 -3.076 0.866
H 1.149 -1.783 0.902
H 1.627 1.493 -0.155
H 0.581 2.844 0.338
H -1.403 1.753 -0.496
H -0.225 1.250 -1.729

Product (Å), 1.36 eV from the start
C 0.038 -1.853 0.738
C -0.264 -1.451 -0.680
Br -0.288 -2.372 -2.294
C -0.607 -0.210 -0.295
N -0.486 -0.470 1.110
S 0.629 0.756 1.711
C 0.662 1.694 0.134
C -0.567 1.216 -0.669
H -0.533 -2.662 1.186
H 1.099 -1.931 0.962
H 1.576 1.478 -0.411
H 0.619 2.755 0.369
H -1.467 1.732 -0.332
H -0.431 1.369 -1.736

Bond lengths, start to saddle to product (Å; atoms in order): C1–N5 2.90, 1.98, 1.52


CC(=C=CO)C=C=N → CC1=CC(=N)/C1=C/O (ring closure (ring of 4))

Start (Å)
C 0.478 1.504 -1.425
C 0.180 0.345 -0.510
C 0.118 0.482 0.798
C 0.075 0.592 2.101
O -1.035 0.910 2.846
C -0.012 -0.951 -1.187
C -0.007 -2.103 -0.548
N 0.144 -3.164 0.039
H 1.401 1.319 -1.976
H 0.577 2.428 -0.864
H -0.322 1.620 -2.158
H 0.940 0.439 2.730
H -1.764 1.059 2.239
H -0.159 -0.969 -2.257
H -0.691 -3.574 0.448

Saddle point (Å), 1.00 eV above the start
C 0.341 1.532 -1.314
C 0.042 0.240 -0.620
C 0.163 -0.046 0.722
C -0.120 0.296 1.968
O -0.989 1.285 2.364
C -0.225 -0.992 -1.250
C 0.132 -1.920 -0.296
N 0.625 -3.003 0.025
H 1.300 1.481 -1.829
H 0.372 2.362 -0.613
H -0.422 1.729 -2.068
H 0.282 -0.224 2.825
H -1.362 1.687 1.574
H -0.694 -1.198 -2.200
H 0.479 -3.293 0.985

Product (Å), -0.77 eV from the start
C -0.370 1.563 -1.266
C -0.219 0.178 -0.756
C 0.147 -0.356 0.577
C 0.462 0.106 1.786
O 0.541 1.416 2.155
C -0.348 -1.059 -1.308
C 0.006 -1.730 -0.034
N 0.126 -2.944 0.304
H 0.568 2.112 -1.171
H -1.130 2.103 -0.699
H -0.659 1.565 -2.314
H 0.688 -0.556 2.609
H 0.331 1.968 1.398
H -0.610 -1.415 -2.292
H 0.393 -3.016 1.284

Bond lengths, start to saddle to product (Å; atoms in order): C3–C7 2.92, 2.13, 1.51